Calculated barriers (electronic energies, gas phase; machine-learned potential, ±1 kcal/mol)

C=C[CH:1]([S:2]/C=[CH:3]/Cc1ccccc1)[NH2:4] → C(=[S:2])[CH2:3]Cc1ccccc1.C=C[CH:1]=[NH:4] (fragmentation): broken C1–S2, N4–H5; formed C3–H5; Ea = 35.8 kcal/mol

C=[CH:1][CH:2](N)[S:3]/C=[CH:4]/Cc1ccccc1 → C(=[S:3])[CH2:4]Cc1ccccc1.C=[C:1]=[CH:2]N (fragmentation): broken C1–H5, C2–S3; formed C4–H5; Ea = 54.6 kcal/mol